Isomers by computed energy, kJ/mol (gas phase, no zero-point energy; best shapes found; ±3 kJ/mol)

isomer,energy
C[C@@H]1/C(=C\Cl)C(Br)=N[C@H]1Cl,0
CC1=C(C(Cl)Cl)C(Br)=NC1,2
CC1C=C(C(Cl)Cl)C(Br)=N1,8
CC1=CN=C(Br)C1C(Cl)Cl,15
CC1(C(Cl)Cl)C=CN=C1Br,20
CC1C=NC(Br)=C1C(Cl)Cl,24

isomer,energy
C/C=C(/O)CNC(C)=O,0
C[C@@H]1C(=O)CN[C@@]1(C)O,2
CC(=O)C(C)C(=O)CN,20
C[C@H]1[C@](C)(O)N2C[C@]12O,170

isomer,energy
CCC/N=C/CN,0
CCCN/C=C/N,19
CCCNC1CN1,72
CCC/N=[C-]/C[NH3+],278

isomer,energy
Cc1sn[n+](C)c1[O-],0
COc1nnsc1C,18
C=C1SNN=C1OC,98
COC1=CCSN=N1,142